Lowest calculated barriers found (gas phase, no zero-point energy; relative to separate molecules; products apart, ions in contact; closed-shell steps only)

CCl.O=CO
- COC=O.Cl: ΔE 4 ± 1 kcal/mol, barrier 67 ± 1 kcal/mol
- COC(O)Cl: ΔE 7 ± 1 kcal/mol, barrier 69 ± 1 kcal/mol
- OC(O)CCl: ΔE -2 ± 1 kcal/mol, barrier 80 ± 1 kcal/mol  (addition)
N=CC1=C(N)C1.NC1=C2C(S)N2N1
- [NH-]/C=C1/C[C@]1(N)[C@@]12C(N)=[NH+]N1[C@H]2S: ΔE -19 ± 1 kcal/mol, barrier 5 ± 1 kcal/mol  (addition)
COC(C)C(=S)C(N)=S
- COC(C)C(=S)C(=N)S: ΔE 14 ± 1 kcal/mol, barrier 44 ± 1 kcal/mol  ([1,3] hydrogen shift)
- C/C=C(/S)C(N)=S.C=O: ΔE 14 ± 1 kcal/mol, barrier 46 ± 1 kcal/mol  (loss of formaldehyde)
- CC1OCS/C1=C(/N)S: ΔE 0 ± 1 kcal/mol, barrier 63 ± 1 kcal/mol
CCl.NN
- C[NH2+]N.[Cl-]: ΔE -12 ± 1 kcal/mol, barrier 54 ± 1 kcal/mol  (substitution at carbon)
- CNN.Cl: ΔE -2 ± 1 kcal/mol, barrier 55 ± 1 kcal/mol
C#N.CCl
- C/N=C\Cl: ΔE -7 ± 1 kcal/mol, barrier 77 ± 1 kcal/mol
- N=CCCl: ΔE -8 ± 1 kcal/mol, barrier 80 ± 2 kcal/mol  (addition)
B.FC(F)(F)OCCl
- BF.FC(F)OCCl: ΔE -45 ± 1 kcal/mol, barrier 40 ± 1 kcal/mol